Calculated reaction path (electronic energies, gas phase; machine-learned potential, ±0.6 kcal/mol)

CC1(C(=O)Cl)N=CN1[SiH3] → C/C(=N/C=N/[SiH3])C(=O)Cl (ring opening)

Start (Å)
C -0.9 0.3 -1.6
C 0.3 0.3 -0.7
C 1.3 -0.7 -1.1
O 2.3 -0.6 -1.7
Cl 0.8 -2.4 -0.7
N 0.9 1.7 -0.6
C 0.7 1.6 0.7
N 0.1 0.3 0.8
Si -0.6 -0.7 2.0
H -1.6 1.0 -1.2
H -1.4 -0.7 -1.5
H -0.7 0.4 -2.6
H 0.8 2.3 1.5
H -1.8 -1.3 1.5
H 0.4 -1.8 2.4
H -0.8 0.2 3.1

Saddle point (Å), 24.3 kcal/mol above the start
C -1.1 0.4 -2.1
C 0.0 0.5 -1.1
C 1.0 -0.7 -0.9
O 2.2 -0.6 -0.8
Cl 0.2 -2.3 -1.2
N 0.5 1.7 -0.6
C 0.5 1.4 0.7
N -0.2 0.3 1.0
Si -0.1 -0.7 2.4
H -1.6 1.3 -2.1
H -1.8 -0.4 -1.8
H -0.7 0.1 -3.0
H 1.0 2.0 1.4
H -1.2 -1.7 2.4
H 1.2 -1.5 2.4
H -0.2 0.2 3.6

Product (Å), -6.7 kcal/mol from the start
C -0.8 0.7 -2.7
C -0.2 0.4 -1.3
C 0.7 -0.8 -1.2
O 1.8 -0.7 -0.9
Cl -0.1 -2.3 -1.6
N -0.5 1.2 -0.4
C -0.0 0.9 0.9
N -0.2 -0.3 1.4
Si 0.2 -0.7 3.1
H -1.3 1.6 -2.7
H -1.4 -0.2 -3.0
H 0.0 0.7 -3.4
H 0.4 1.7 1.4
H -0.9 -1.1 3.8
H 1.2 -1.8 3.0
H 0.9 0.5 3.7

Changing bonds at start, saddle and product (Å; atoms numbered as listed): C2–N8 1.49, 2.06, 2.86